Calculated reactions (gas phase, no zero-point energy; relative to separate molecules; products apart, ions in contact)

reactant: CC(=[C:1]=N)[N:2]1CC[O:3]1
product: CC1=[N:2]CC[O:3][C:1]1=N
bonds: broken N2-O3; formed C1-O3
barrier: 17.9 ± 2.1 kcal/mol
reaction energy: -82.4 ± 0.6 kcal/mol

reactant: CC(=[C:1]=N)[N:2]1C[CH2:3][O:4]1
product: C/C([CH:1]=N)=[N:2]/C[CH:3]=[O:4]
bonds: broken N2-O4, C3-H5; formed C1-H5
barrier: 19.2 ± 2.1 kcal/mol
reaction energy: -63.8 ± 0.6 kcal/mol

reactant: CC(=C=N)[N:1]1[CH2:2][CH2:3][O:4]1
product: CC(=C=N)[N:1]=[CH2:2].[CH2:3]=[O:4]
bonds: broken N1-O4, C2-C3
barrier: 20.6 ± 2.1 kcal/mol
reaction energy: -23.8 ± 0.6 kcal/mol

reactant: CC(=C=[NH:1])[N:2]1CC[O:3]1
product: C/C(C#[N:1])=[N:2]/CC[OH:3]
bonds: broken N1-H4, N2-O3; formed O3-H4
barrier: 25.9 ± 0.6 kcal/mol
reaction energy: -74.9 ± 0.6 kcal/mol

reactant: CC(=[C:1]=N)[N:2]1[CH2:3][CH2:4][O:5]1
product: CC1=[N:2][O:5][C:1]1=N.[CH2:3]=[CH2:4]
bonds: broken N2-C3, C4-O5; formed C1-O5
barrier: 50.8 ± 0.6 kcal/mol
reaction energy: -9.6 ± 0.6 kcal/mol

reactant: CN[C@@H:1]([C@@H](C)SCN)[Br:2]
product: C/[NH+]=[CH:1]/C(C)SCN.[Br-:2]
bonds: broken C1-Br2
barrier: 19.7 ± 0.7 kcal/mol
reaction energy: +8.3 ± 0.7 kcal/mol

reactant: CN[C@H](Br)[C@@H](C)[S:1][CH2:2][NH2:3]
product: CN[C@H](Br)[C@@H](C)[SH:1].[CH2:2]=[NH:3]
bonds: broken S1-C2, N3-H4; formed S1-H4
barrier: 56.6 ± 0.6 kcal/mol
reaction energy: +21.4 ± 0.6 kcal/mol

reactant: C=C1C2(C)[BH2-:1][S+:2]12.NSC[S:3]C=O
product: C=C1C(C)([BH2-:1][S+:3](C=O)CSN)[S:2]1
bonds: broken B1-S2; formed B1-S3
barrier: 8.8 ± 0.8 kcal/mol
reaction energy: -7.4 ± 0.8 kcal/mol